[R][SiH2]Cl with pyridine (addition): calculated barriers for 18 substituents R (electronic energies, gas phase; relative to separate molecules; lowest routes found; from a machine-learned potential, ±0.7 kcal/mol)

R = dimethylamino: CN(C)[SiH2]Cl.c1ccncc1 → CN(C)[SiH](Cl)N1C=CCC=C1

| R | barrier (kcal/mol) | reaction energy (kcal/mol) |
|---|---|---|
| methoxymethyl | 52.2 | -16.0 |
| vinyl | 46.7 | -17.2 |
| ethyl | 48.1 | -16.7 |
| cyclobutyl | 50.7 | -16.4 |
| allyl | 48.0 | -16.7 |
| hydroxymethyl | 50.1 | -16.7 |
| acetoxy | 45.9 | -17.4 |
| amino | 45.4 | -17.5 |
| H | 47.5 | -15.9 |
| 4-pyridyl | 45.7 | -17.9 |
| methyl | 48.0 | -16.4 |
| bromo | 46.9 | -16.3 |
| difluoromethyl | 45.4 | -15.9 |
| methoxy | 48.0 | -17.4 |
| dimethylamino | 48.6 | -17.3 |
| cyclopropyl | 48.5 | -17.6 |
| acetyl | 46.5 | -14.9 |
| aminomethyl | 51.5 | -17.1 |